Easiest calculated reactions found for CC(=O)Nc1ccccn1, by partner (gas phase, electronic energies; relative to separate molecules; ±0.04 eV)

| partner | products | barrier (eV) | reaction energy (eV) |
|---|---|---|---|
| pyrrole | CC(=O)NC1=N[C@@H]2C=C[C@H]1[C@H]1NC=C[C@H]12 | 1.78 | 0.75 |
| hydrogen chloride | CC(=O)NC1(Cl)C=CCC=N1 | 1.55 | 0.92 |
| 1-methoxybutadiene | C=C[C@@H]1[C@H](OC)[C@H]2C=C[C@]1(NC(C)=O)N=C2 | 1.39 | 0.18 |
| methyl azide | CC(=O)N[C@@]12N=CC=C[C@@H]1N(C)N=N2 | 1.48 | 0.35 |
| silane | CC(=O)NC1=NCC=CC1[SiH3] | 1.84 | 0.04 |